Calculated reactions and barriers (electronic energies, gas phase; reactants and products apart; from a machine-learned potential, ±1.4 kJ/mol)

C[C@@:2]1([C@H:3](C)[OH:4])CC1=[CH2:1]>>C[C:2]1=C([CH3:1])C1.C[CH:3]=[O:4]
broken C2–C3, O4–H5; formed C1–H5
barrier 226 kJ/mol   ΔE 106 kJ/mol

C=C1C[C@@]1(C)[C@H:1]([CH3:2])[OH:3]>>C=C1CC1(C)[CH:1]=[CH2:2].[OH2:3]
broken C1–O3, C2–H4; formed O3–H4
barrier 299 kJ/mol   ΔE 66 kJ/mol

C[C@@:2]1([C@@H:3](O)[CH3:4])CC1=[CH2:1]>>C[C:2]1=C([CH3:1])C1.O[CH:3]=[CH2:4]
broken C2–C3, C4–H5; formed C1–H5
barrier 300 kJ/mol   ΔE 145 kJ/mol

C=C1C[C@@:1]1(C)[C@H:2](C)[OH:3]>>C=C1C[CH:1]1C.C[CH:2]=[O:3]
broken C1–C2, O3–H4; formed C1–H4
barrier 365 kJ/mol   ΔE 71 kJ/mol

C=C1C[C@]1(C)[C@@H:1]([CH3:2])[OH:3]>>C=C1CC1(C)[CH:1]=[O:3].[CH4:2]
broken C1–C2, O3–H4; formed C2–H4
barrier 374 kJ/mol   ΔE 40 kJ/mol

---

C[PH:3]F.NC[N:1]1P[O:2]1>>C[PH:3](F)=[N+:1](CN)P[O-:2]
broken N1–O2; formed N1–P3
barrier 16 kJ/mol   ΔE -276 kJ/mol

---

CCC[C:2](OC)([BH2:1])[CH:3]=N>>CCC/[C:2](=[O+]\C)[C:3](=N)[BH3-:1]
broken B1–C2, C3–H4; formed B1–C3, B1–H4
barrier 144 kJ/mol   ΔE 97 kJ/mol

CCCC(O[CH3:4])([BH2:1])[CH:2]=[NH:3]>>CCC[C@@]12O[CH2:4][NH2+:3][C@@H:2]1[BH2-:1]2
broken C4–H5; formed B1–C2, N3–C4, N3–H5
barrier 218 kJ/mol   ΔE 42 kJ/mol

CCC[C:2](OC)([BH2:1])[CH:3]=[NH:4]>>CCC/[C:2](=[O+]/C)[BH3-:1].[CH:3]#[N:4]
broken C2–C3, N4–H5; formed B1–H5
barrier 269 kJ/mol   ΔE 69 kJ/mol